Lowest calculated barriers found (electronic energies, gas phase; products apart; machine-learned potential, ±0.6 kcal/mol)

reaction, barrier, reaction energy (kcal/mol)
CC(C)(/N=C\N)SS>>CC1(C)N=CSS1.N,40.1,+2.3
CC(C)(/N=C\N)SS>>C.C/C(=N\C=N)SS,67.1,+20.9
CC(C)(/N=C\N)SS>>C.C/C(=N/C=N)SS,69.0,+22.4
CNC1(C)C=CCCS1>>C/N=C(C)/C=C\CCS,39.9,+12.2
CNC1(C)C=CCCS1>>C=C/C=C(/C)NC.C=S,44.4,+39.9
CNC1(C)C=CCCS1>>CC1=CC=CCS1.CN,49.4,+12.8
CNC1(C)C=CCCS1>>C=C1C=CCCS1.CN,67.9,+15.0
CNC1(C)C=CCCS1>>C.CNC1=CC=CCS1,73.3,+10.1